Retro-[2+1] cycloaddition, calculated barrier and reaction energy (electronic energies, gas phase; products apart; from a machine-learned potential)

(barrier, reaction energy; kcal/mol)
O=C1C[C@]12C(=O)[C@@H]2Br>>C=C1C(=O)C1Br.[C-]#[O+]  17.1 ± 0.6  -14.6 ± 0.6
CC1(F)OC1=O>>CC(=O)F.[C-]#[O+]  18.9 ± 0.4  -28.7 ± 0.4
CSN(C)C1=NC1=O>>CSN(C)C#N.[C-]#[O+]  19.8 ± 0.6  -15.8 ± 0.6
S=NC#CC1CO1>>C#CC#[N+][S-].C=O  21.6 ± 2.1  -14.3 ± 2.1
CNC1(C)PC1=O>>CNC(C)=P.[C-]#[O+]  23.4 ± 0.5  -18.0 ± 0.5